Calculated barriers (electronic energies, gas phase; relative to separate molecules; closed-shell steps only)

**C=C(C)C1(N=C=S)CN1**
1. C/C(CSC#N)=C1/CN1; activation energy 134 ± 3 kJ/mol
2. CC(C)=C(C=N)N=C=S; activation energy 250 ± 9 kJ/mol
3. C=C1CC(=S)NC12CN2; activation energy 348 ± 3 kJ/mol

**C/C(ON)=C1\O[C@@H]2N[C@H]12**
1. C/C(ON)=C(\[O-])C1C=[NH+]1; activation energy 168 ± 9 kJ/mol

**CC(CS)/N=C(\N)CN**
1. CC1CSC(CN)=N1.N; activation energy 168 ± 3 kJ/mol
2. C/C=N/C(N)CN.C=S; activation energy 230 ± 3 kJ/mol
3. CC(CS)N/C(N)=C/N; activation energy 263 ± 3 kJ/mol
4. C.N=C(CN)/N=C/CS; activation energy 284 ± 3 kJ/mol
5. C=S.CC/N=C(\N)CN; activation energy 341 ± 3 kJ/mol
6. CC(CS)N=C=CN.N; activation energy 348 ± 3 kJ/mol
7. CC(C[S-])N=C=N.C[NH3+]; activation energy 369 ± 3 kJ/mol

**CC(F)(CS)CCO**
1. C=C(CS)CCO.F; activation energy 218 ± 2 kJ/mol
2. C/C(=C/S)CCO.F; activation energy 224 ± 2 kJ/mol
3. C/C(=C\CO)CS.F; activation energy 252 ± 2 kJ/mol
4. C=CC(C)(F)CS.O; activation energy 302 ± 2 kJ/mol
5. C=O.CC(C)(F)CS; activation energy 388 ± 2 kJ/mol

**C/N=N\C(C)F.SC1=NS1**
1. C/[NH+]=N\C(C)F.[S-]C1=NS1; activation energy -10 ± 3 kJ/mol
2. C=NN([C@@H](C)F)[C@@]1(S)NS1; activation energy 146 ± 3 kJ/mol

**FCC1C[S+]2[BH2-]C12**
1. FCC1CBSC1; activation energy 114 ± 2 kJ/mol
2. BS[C@@H]1C[C@H]1CF; activation energy 175 ± 2 kJ/mol
3. FC1CC[S+]2[BH2-]C12; activation energy 352 ± 2 kJ/mol